Easiest reactions found, calculated (gas phase, no zero-point energy; relative to separate molecules; products apart, ions in contact; closed-shell steps only; from a machine-learned potential)

reaction, barrier, reaction energy (kcal/mol)
CCC1(P)C=CC1 -> C=C/C=C(/P)CC | 35.9 ± 0.5 | -11.2 ± 0.5
CCC1(P)C=CC1 -> C=C/C=C(\P)CC | 37.7 ± 0.6 | -11.3 ± 0.5
CCC1(P)C=CC1 -> CC[C@]12CC[C@H]1P2 | 55.2 ± 0.5 | -6.7 ± 0.5
CCC1(P)C=CC1 -> C=C.PC1=CCC1 | 59.8 ± 0.5 | 25.1 ± 0.5
CCC1(P)C=CC1 -> C=CCC(=P)CC | 70.7 ± 2.1 | -8.8 ± 0.5
C=C1CC=C1O.OC1=C(Cl)N(O)O1 -> OC1=C2C[C@H]1[C@@]1(Cl)N(O)O[C@@]1(O)C2 | 34.6 ± 0.9 | -16.5 ± 0.9
[BH3-]C/C=[O+]/C -> BCCOC | 0.5 ± 0.3 | -17.3 ± 0.3
[BH3-]C/C=[O+]/C -> BC(C)OC | 6.6 ± 0.3 | -14.4 ± 0.3
[BH3-]C/C=[O+]/C -> B/C=C/OC.[H][H] | 26.4 ± 0.3 | 3.1 ± 0.3
[BH3-]C/C=[O+]/C -> C[OH+]C1[BH2-]C1 | 38.3 ± 0.4 | 31.8 ± 0.4
CC(C)(C)[C@](C)(Br)[C@@H](F)CN -> Br.C=C(C(F)CN)C(C)(C)C | 46.7 ± 0.8 | 19.1 ± 0.8
CC(C)(C)[C@](C)(Br)[C@@H](F)CN -> CC(C)(C)C(C)(Br)/C=C/N.F | 62.0 ± 0.8 | 5.5 ± 0.8
CC(C)(C)[C@](C)(Br)[C@@H](F)CN -> CC(C)(C)C(C)(Br)/C=C\N.F | 64.0 ± 0.8 | 5.0 ± 0.8
CC(C)(C)[C@](C)(Br)[C@@H](F)CN -> C/C(=C(/F)C[NH3+])C(C)(C)C.[Br-] | 64.1 ± 0.8 | 35.1 ± 0.8
CC(C)(C)[C@](C)(Br)[C@@H](F)CN -> CC(C)(C)[C@H](CBr)[C@@H](F)CN | 66.2 ± 0.8 | 0.9 ± 0.8
CC(C)(C)[C@](C)(Br)[C@@H](F)CN -> C=C(C)C.C[C@@H](Br)[C@@H](F)CN | 100.3 ± 0.8 | 16.8 ± 0.8
C=CC(F)N=C.O[C@H]1P[C@]1(O)F -> C=N[C@H](F)CCP1[C@H](O)[C@@]1(O)F | 38.3 ± 2.2 | -35.6 ± 0.8
C=C(C)OC(Cl)C(=C)CC -> CC/C(=C\Cl)CCC(C)=O | 31.9 ± 0.7 | -19.3 ± 0.7
C=C(C)OC(Cl)C(=C)CC -> C=C1C[C@](C)(CC)[C@@H](Cl)O1 | 52.7 ± 0.7 | -20.3 ± 0.7
C=C(C)OC(Cl)C(=C)CC -> C=C(CC)C(O)Cl.C=C=C | 83.5 ± 0.7 | 31.9 ± 0.7
C=C(C)OC(Cl)C(=C)CC -> CC[C@]1(C)C=C(C)O[C@H]1Cl | 90.0 ± 0.8 | -21.3 ± 0.7
C=C(C)OC(Cl)C(=C)CC -> C=C1C[C@](C)(CC)[C@H](Cl)O1 | 93.7 ± 0.8 | -21.0 ± 0.7
C=C1CCCC(O)C1=N -> CC(=C=N)CCCC=O | 56.7 ± 0.6 | 23.6 ± 0.6
C=C1CCCC(O)C1=N -> C=C(CCC)C(=N)C=O | 94.2 ± 0.6 | 15.9 ± 0.6
C=C1CCCC(O)C1=N -> C=C(C=N)CCCC=O | 95.3 ± 0.6 | 14.7 ± 0.6
C=C1CCCC(O)C1=N -> C=C(C#N)CCCCO | 98.4 ± 0.6 | 9.0 ± 0.6
CN1C=CCN1CO -> C=O.C[N+]1=CCC[N-]1 | 41.9 ± 0.6 | 30.1 ± 0.6
CN1C=CCN1CO -> C/N=C/C1CN1CO | 50.0 ± 2.1 | 0.6 ± 0.6
CN1C=CCN1CO -> C=N/C=C\CNCO | 65.7 ± 0.6 | -6.9 ± 0.6
CN1C=CCN1CO -> CN1CC2CN1CO2 | 72.3 ± 0.6 | 0.4 ± 0.6
CN1C=CCN1CO -> C=O.CN1C=CCN1 | 79.5 ± 0.6 | 22.4 ± 0.6
CCC#COCCC -> C=CC.CCC=C=O | 34.5 ± 0.3 | -13.1 ± 0.3
CCC#COCCC -> C=C=C(C)OCCC | 81.7 ± 2.0 | -10.2 ± 0.3
C=C(C)C(O)CO -> C=O.CC(C)=CO | 43.7 ± 0.3 | 18.4 ± 0.3
C=C(C)C(O)CO -> CC1(C)OCC1O | 67.4 ± 0.3 | 5.8 ± 0.3
C=C(C)C(O)CO -> C=C(C)/C=C/O.O | 76.7 ± 0.3 | 7.0 ± 0.3
C=C(C)C(O)CO -> C[C@H]1COC[C@@H]1O | 80.7 ± 0.3 | -5.9 ± 0.3
C=C(C)C(O)CO -> C[C@]1(O)C[C@@H]1CO | 82.0 ± 2.0 | 9.1 ± 0.3
C=C(C)C(O)CO -> C[C@]1(CO)C[C@@H]1O | 89.3 ± 0.3 | 9.8 ± 0.3
C=C(C)C(O)CO -> C=C(C)CC(O)O | 100.5 ± 0.3 | -8.9 ± 0.3
C=N[C@]1(Br)C=NO[C@@H]1N -> C/N=C(Br)/C=N\OC=N | 53.9 ± 0.8 | 8.9 ± 0.6
C=N[C@]1(Br)C=NO[C@@H]1N -> C=NC(Br)(C=N)/C=N\O | 59.5 ± 0.6 | 14.7 ± 0.6
C=N[C@]1(Br)C=NO[C@@H]1N -> C=NC(Br)(C=N)CN=O | 60.5 ± 0.6 | 26.6 ± 0.6
C=CCPC=C.N=C1OC1(O)P -> C=CC/P=C/CN[C@H]1O[C@]1(O)P | 36.0 ± 0.9 | -20.1 ± 0.8
C=CCPC=C.N=C1OC1(O)P -> C=CCPCCPC1(O)OC1=N | 45.9 ± 0.9 | -26.9 ± 0.8